Lowest calculated barriers found (gas phase, electronic energies; reactants and products apart; machine-learned potential, ±0.6 kcal/mol)

Reactions of C=NP.S[C@]12O[C@H]1CS2
  PNCOC1CSC1=S   activation energy 8 kcal/mol   reaction energy -50 kcal/mol
  C=NP.S=C1OC1CS   activation energy 15 kcal/mol   reaction energy -8 kcal/mol